Calculated relative energies of isomers, kcal/mol (gas phase, electronic energies; best shapes found; from a machine-learned potential)

isomer,energy
CC/C(C)=C(\C#N)SC,0.0
C/N=C1/CC(C)=C1SC,27.7 ± 0.6
C=C(C)C(=C=NC)SC,30.5 ± 0.6

---

isomer,energy
NC(=O)C(O)/C=C\C(=O)CO,0.0
NC(=O)/C(O)=C\C=C(/O)CO,6.3 ± 0.8
NC(=O)C(O)/C=C\C(O)=C/O,14.7 ± 0.8
N=C(O)C(O)/C=C\C(=O)CO,15.9 ± 0.8

---

isomer,energy
C=C(C)C(=O)Br,0.0
C=C=C(Br)OC,48.7 ± 0.4
COC#CCBr,54.1 ± 0.4
COCC#CBr,56.2 ± 0.4
C=C[C-](Br)[O+]=C,71.2 ± 2.0
C=C(Br)[C]OC,79.6 ± 0.4

---

isomer,energy
OC1CC=C(C(F)(F)F)Oc2ccsc21,0.0
O=C(/C=C/C(O)c1cccs1)C(F)(F)F,2.6 ± 1.1
O[C@@H]1[C@@H]2C=C(C(F)(F)F)O[C@H]3C=CS[C@@]312,25.3 ± 1.1